Computed barriers for different R in [R]CN=C=S with ammonia (addition) (gas phase, no zero-point energy; relative to separate molecules; lowest routes found; machine-learned potential, ±0.6 kcal/mol)

R = 2-oxopropyl: CC(=O)CCN=C=S.N → CC(=O)CC/N=C(\N)S

barrier, reaction energy (kcal/mol)
- 2-furyl  32.7  -5.3
- formyl  33.9  -6.4
- 2-oxopropyl  34.3  -3.9
- methyl  35.4  -2.3
- propargyl  37.6  -4.0
- cyclobutyl  38.9  -2.1